Loss of hydrogen chloride, calculated (gas phase, electronic energies; products apart; closed-shell steps only; ±0.6 kcal/mol)

reaction energy in kcal/mol
NC(O)(Cl)CCS>>Cl.NC(=O)CCS  -5.7
C/C(=C/N)C(=S)C(C)(N)Cl>>CC(=N)C(=S)/C(C)=C\N.Cl  7.5
OC[C@H]1O[C@H](Cl)NC1=S>>Cl.OCC1OC=NC1=S  15.7
CCSCC(O)Cl>>CCSCC=O.Cl  10.9
CNC(O)(OC)/C(C)=C(\S)Cl>>CNC(O)(OC)C(C)=C=S.Cl  16.7
NCC(N)(Cl)N[SiH3]>>Cl.NC/C(N)=N\[SiH3]  11.4
CC(Cl)CC(N)=C=O>>C/C=C/C(N)=C=O.Cl  15.4
C[Si@H]1C(O)=NCC[C@]1(C)Cl>>CC1=[Si](C)C(O)=NCC1.Cl  40.1